Ring opening, calculated (gas phase, electronic energies; closed-shell steps only; machine-learned potential)

(reaction energy; kcal/mol)
- CC1=C(C)[C@@]2(C)N[C@H]2C1 → CC1=C(C)[C-](C)[NH+]=CC1: 14 ± 1
- CCN1N=C[SiH]1C → CC/N=N/C=[SiH]/C: 30 ± 1
- NN1OCCCOC1=O → [NH2+]=NC(=O)OCCC[O-]: 30 ± 2
- C=NC1=C(C)C1 → C=N[C]C(=C)C: -5 ± 1
- C=C1NC2(O)CCN12 → C=C1[N-]CCC(O)=[NH+]1: 5 ± 1
- F/C=C/C(S)N1OS1 → O=[N+]([S-])C(S)/C=C/F: -25 ± 1
- C[C@@H]1N=C(C=N)[C@H]1C → C/C=N/C(C=N)=C/C: -4 ± 1
- CC1(O)CC=CN=C=C1Cl → C=C/C=N\[C]/C(Cl)=C(\C)O: 3 ± 1
- CC1=C=C(C)C(C)=C=N1 → CC#C/N=C(/C)C#CC: 0 ± 2
- CC1(OCC=S)C=CC=NC1 → C=N/C=C\C=C(/C)OCC=S: 14 ± 1